Computed barriers for different R in [R]C1=CC(=O)C=CC1=O with vinyl alcohol (addition) (gas phase, no zero-point energy; relative to separate molecules; lowest routes found; from a machine-learned potential, ±4 kJ/mol)

R = trifluoromethyl: C=CO.O=C1C=CC(=O)C(C(F)(F)F)=C1 → O=CCC1CC(=O)C=C(C(F)(F)F)C1=O

| R | barrier (kJ/mol) | reaction energy (kJ/mol) |
|---|---|---|
| trifluoromethyl | 95 | -122 |
| cyano | 96 | -120 |
| aminomethyl | 101 | -121 |
| chloromethyl | 106 | -115 |
| propynyl | 106 | -121 |